Isomers, calculated energies in eV (electronic energies, gas phase; best shapes found; machine-learned potential)

CN(C)C(=O)CF < CNCC(=O)CF < CNC/C(O)=C/F < CN(C)/C(O)=C/F < C[NH+](C)/C([O-])=C/F
0.00, 0.53 ± 0.02, 0.90 ± 0.02, 1.13 ± 0.02, 1.80 ± 0.02

---

OCC1(F)CCOC1 < OC[C@@H]1COC[C@@H]1F < C=CC(F)(CO)CO
0.00, 0.17 ± 0.02, 0.51 ± 0.02

---

CC1=N[N+]([S-])=C(N)C1Cl < CC(=C\Cl)/N=C(/N)N=S < CC1=N[C@@](N)(N=S)[C@H]1Cl
0.00, 0.64 ± 0.09, 1.14 ± 0.09

---

C=C/C=C/Oc1ccccc1 < C1=CC(Oc2ccccc2)C1 < O=C1C=CC=C[C@@H]1[C@@H]1C=CC1 < C1=C[C@@H]2C(=CC1)O[C@H]1CC=C21 < C1=C[C@@H]2C3=C[C@H]1[C@@H]1[C@H]2C[C@@H]1O3
0.00, 0.49 ± 0.02, 0.93 ± 0.02, 1.93 ± 0.02, 3.16 ± 0.02

---

CN(C)CC(=N)CCS < CN(C)C/C(N)=C\CS < CN(C)C[C@@H](N)[C@H]1CS1
0.00, 0.09 ± 0.03, 0.16 ± 0.03

---

CNC(=O)CC(=O)SC < CNC(=O)/C=C(\O)CS < CNC(=O)CC(=O)CS < CNC(=O)CC1(O)CS1 < CNC(=O)CC(O)C=S < C/N=C(/O)CC1(O)CS1 < CN/C(O)=C\C1(O)CS1 < C/[NH+]=C1/CC(O)([S-])CO1
0.00, 0.28 ± 0.03, 0.36 ± 0.03, 0.59 ± 0.03, 0.82 ± 0.03, 1.31 ± 0.03, 1.81 ± 0.03, 1.93 ± 0.03